Easiest reactions found, calculated (electronic energies, gas phase; relative to separate molecules; closed-shell steps only; from a machine-learned potential)

Reactions of C1=NOCCO1.O=C(O)C(=O)Cl

| product | barrier (kcal/mol) | reaction energy (kcal/mol) | kind |
|---|---|---|---|
| O=C(Cl)C(=O)OC1NOCCO1 | 7.1 ± 0.8 | -5.6 ± 0.8 | addition |
| O=C(O)C(=O)O/N=C\OCCCl | 59.6 ± 0.9 | -13.1 ± 0.8 |  |

Reactions of C=NC1(N(C)C)NNC1(C)C

| product | barrier (kcal/mol) | reaction energy (kcal/mol) | kind |
|---|---|---|---|
| CN(C)C1=NCC(C)(C)NN1 | 47.6 ± 2.2 | -36.2 ± 0.8 | [1,3] shift of a group |
| CN(C)C1=NCNNC1(C)C | 49.4 ± 2.1 | -23.5 ± 0.8 | [1,3] shift of a group |